Calculated barriers (electronic energies, gas phase; relative to separate molecules; ±0.019 eV)

Start: C1CO1.CBC

| product | barrier (eV) | kind |
|---|---|---|
| C.CBC1CO1 | 1.55 |  |
| COCB(C)C | 1.56 |  |
| C=O.CBCC | 1.70 |  |
| CB(C)CCO | 1.87 |  |
| CBCOCC | 2.22 |  |